Calculated reactions and barriers (electronic energies, gas phase; reactants and products apart; closed-shell steps only; from a machine-learned potential)

reactant: CP[C@H]1C[CH2:1][C@@:2]1(CC(C)=N)[OH:3]
product: CPC(C[CH3:1])[C:2](CC(C)=N)=[O:3]
bonds: broken C1–C2, O3–H4; formed C1–H4
barrier: 78.3 ± 0.8 kcal/mol
reaction energy: -11.9 ± 0.8 kcal/mol

reactant: CP[C@H]1CC[C@]1(O)C[C:1]([CH3:2])=[NH:3]
product: CP[C@H]1CC[C@]1(O)C[C:1]#[N:3].[CH4:2]
bonds: broken C1–C2, N3–H4; formed C2–H4
barrier: 102.4 ± 0.8 kcal/mol
reaction energy: +5.2 ± 0.8 kcal/mol

reactant: CP[C@H]1CC[C@]1(O)[CH2:1][C:2](C)=[NH:3]
product: CP[C@H]1CC[C@]1(O)[CH3:1].C[C:2]#[N:3]
bonds: broken C1–C2, N3–H4; formed C1–H4
barrier: 103.7 ± 0.8 kcal/mol
reaction energy: +6.5 ± 0.8 kcal/mol


reactant: C1NN[CH2:3]O1.CC(C#[C:2]Cl)=[O:1]
product: CC(=C=[C:2](Cl)[CH:3]1NNCO1)[OH:1]
bonds: broken C3–H4; formed O1–H4, C2–C3
barrier: 63.7 ± 0.8 kcal/mol
reaction energy: -25.2 ± 0.8 kcal/mol

reactant: C1N[NH:3]CO1.O=[C:2](C#CCl)[CH3:1]
product: O=[C:2](C#CCl)[N:3]1COCN1.[CH4:1]
bonds: broken C1–C2, N3–H4; formed C1–H4, C2–N3
barrier: 69.0 ± 0.8 kcal/mol
reaction energy: -11.1 ± 0.8 kcal/mol


reactant: C[C@@H](N)[C@:1]1(C)[CH2:2][O:3]1
product: C[C@@H](N)[C@@H:1](C)[CH:2]=[O:3]
bonds: broken C1–O3, C2–H4; formed C1–H4
barrier: 59.5 ± 2.1 kcal/mol
reaction energy: -17.8 ± 0.5 kcal/mol

reactant: C[C@@]1([C@@H:2]([CH3:1])[NH2:3])CO1
product: CC1([CH:2]=[NH:3])CO1.[CH4:1]
bonds: broken C1–C2, N3–H4; formed C1–H4
barrier: 86.8 ± 2.1 kcal/mol
reaction energy: +18.4 ± 0.5 kcal/mol